Retro-[4+2] cycloaddition: 6 computed examples (gas phase, electronic energies; products apart; closed-shell steps only; ±3 kJ/mol)

(reaction energy; kJ/mol)
- C=C1C=CSC(C)(C)O1 → C=C=CC=S.CC(C)=O: 158
- CC1CC=C(Cl)OC1=N → C=CC(=O)Cl.CC=C=N: 147
- N#CC1(F)N=C=CCN1O → C#C/N=C(\F)C#N.C=NO: 31
- PC1NC=CCS1 → C=CC=N.PC=S: 139
- BC1COC(=C)N=C1C → B/C=C(/C)N=C=C.C=O: 163
- CC1=C=C(N)SCC1S → C=CS.CC#CC(N)=S: 47